Loss of water: 15 computed examples (gas phase, electronic energies; products apart; closed-shell steps only)

reaction energy, barrier in kcal/mol
CN(O)/C(CO)=C(\O)Cl → C/N=C(/CO)C(=O)Cl.O: -37.2 ± 0.6, 22.8 ± 0.7
C#CC(O)(S)CCC(=C)C → C#CC(=S)CCC(=C)C.O: 8.2 ± 0.7, 44.0 ± 0.7
O=C(O)CCPS → O.O=C1CCPS1: 8.6 ± 0.5, 48.8 ± 0.5
CCCNC(C)(O)CC → CCC/N=C(/C)CC.O: 10.7 ± 0.6, 49.3 ± 0.6
C#CC(CC)C(N)(O)O → C#CC(CC)C(=N)O.O: 7.0 ± 0.6, 53.8 ± 0.7
OCPCB(O)O → C=PCB(O)O.O: 10.5 ± 0.5, 57.1 ± 0.5
COC(F)CNO → COC(F)C=N.O: -22.5 ± 0.5, 60.9 ± 0.5
CS(=O)(=O)CPCCO → C=CPCS(C)(=O)=O.O: 13.8 ± 0.6, 63.1 ± 0.6
C[SiH2][C@@H](CS)[C@H](C)O → C/C=C(\CS)[SiH2]C.O: 11.6 ± 0.6, 64.3 ± 0.6
CN(O)/C(CO)=C(\O)Cl → C=C(C(=O)Cl)N(C)O.O: -5.1 ± 0.6, 68.6 ± 0.6
OCCPCOc1ccccc1 → O.c1ccc(OCP2CC2)cc1: 10.3 ± 0.8, 69.6 ± 0.8
CC(=O)CCPCC(=O)O → CC(=O)CCPC=C=O.O: 33.3 ± 0.7, 79.2 ± 0.7
NSC1(O)CC1 → NSC1=CC1.O: 36.6 ± 0.4, 81.2 ± 0.4
CC(C)/C=C/C(C)O → C/C=C\C=C(C)C.O: 8.5 ± 0.3, 84.5 ± 0.3
OCCPCO → O.OCP1CC1: 8.4 ± 0.4, 96.5 ± 0.5